Lowest calculated barriers found (electronic energies, gas phase; products apart; closed-shell steps only; from a machine-learned potential, ±0.5 kcal/mol)

Reactions of O=CC(=O)Oc1ccccc1

| product | barrier (kcal/mol) | reaction energy (kcal/mol) | kind |
|---|---|---|---|
| O[C]Oc1ccccc1.[C-]#[O+] | 62.5 | 40.2 | loss of carbon monoxide |
| O=C=COC1C=CC=CC1=O | 67.3 | 53.6 | [3,3] sigmatropic shift |
| O=C1OC2=C=CC=C[C@@H]2[C@@H]1O | 97.7 | 61.1 |  |

Reactions of C[Si](C)(C)C(=O)C=O

| product | barrier (kcal/mol) | reaction energy (kcal/mol) | kind |
|---|---|---|---|
| C[Si](C)(C)C=O.[C-]#[O+] | 49.5 | 3.6 | loss of carbon monoxide |
| C[Si](C)(C)[C]O.[C-]#[O+] | 61.0 | 61.9 | loss of carbon monoxide |
| CC1O[Si](C)(C)C1=O | 74.3 | -17.6 |  |